Calculated barriers (gas phase, electronic energies; closed-shell steps only; from a machine-learned potential)

product, barrier (kcal/mol)

C=C1[C@@H](O)[C@@]1(C)OC=N
C/C(C=O)=C(/C)OC=N	28.6 ± 2.1
CC(=O)/C(=C/O)CC=N	39.4 ± 2.1
CC1=C(C)C1O.N=C=O	52.7 ± 0.6  (loss of isocyanic acid)

---

C=C(COB(C)C)OC
C=C(C)COB(C)OC	74.1 ± 0.7
CCC(=O)COB(C)C	75.0 ± 0.6  ([1,3] shift of a group)
COC1(C)COB(C)C1	78.5 ± 2.1
C=C1COB(C)O1.CC	82.9 ± 0.8  (loss of ethane)
C=C=COB(C)C.CO	90.0 ± 0.6  (loss of methanol)
C=C1COB(C)C1.CO	99.4 ± 0.7  (loss of methanol)